Isomers by computed energy, kcal/mol (electronic energies, gas phase; best shapes found; from a machine-learned potential, ±0.6 kcal/mol)

CC(C)(N)C1=CC=CC1  0
C=C1CC=CNC1(C)C  3
C=C1CC(=C)C(C)(N)C1  5
C#CCC(=C)C(C)(C)N  35
C#C[C@@H]1C[C@H]1C(C)(C)N  39

C=C(N)C(O)=C(C)C  0
CC(C)CC(N)=C=O  6
CC1(C)CC(N)=C1O  9
CC(C)(C)C(O)=C=N  16